Easiest reactions found, calculated (gas phase, no zero-point energy; products apart; closed-shell steps only)

reaction, barrier, reaction energy (kcal/mol)
CCN(C#N)CO>>C=O.CCN=C=N  43.0 ± 0.5  23.0 ± 0.5
CCN(C#N)CO>>C=O.CCNC#N  52.9 ± 0.5  19.0 ± 0.5
CCN(C#N)CO>>C=C.N=C=NCO  58.2 ± 0.5  28.0 ± 0.5
CCN(C#N)CO>>OCN1[C]NCC1  72.6 ± 0.5  17.1 ± 0.5
CCN(C#N)CO>>C=C.N#CNCO  79.3 ± 0.5  24.4 ± 0.5
C=C1CC[C@@H](F)[C@@]1(C)N>>C=C1CC=CC1(C)N.F  66.5 ± 0.7  14.4 ± 0.6
C=C1CC[C@@H](F)[C@@]1(C)N>>C=C(C)C(C)(N)C(=C)F  88.9 ± 2.1  18.1 ± 0.6
NC[C@@]1(O)CC[C@]1(N)N=O>>NCC(=O)CC/C(N)=N\O  13.9 ± 0.7  -34.4 ± 0.7
NC1=CNC1(N)O>>N=C/C(N)=C(/N)O  20.1 ± 0.5  -30.9 ± 0.5
NC1=CNC1(N)O>>N/C=C/NC(N)=O  37.9 ± 0.5  -39.1 ± 0.5
NC1=CNC1(N)O>>N.NC1=CNC1=O  40.0 ± 0.5  13.5 ± 0.5
NC1=CNC1(N)O>>N[C@@]12CN[C@]1(N)O2  55.2 ± 0.5  10.6 ± 0.5